Computed activation energies (gas phase, electronic energies)

{
  "reactant": "CC(Cl)N(C)OCO",
  "reactions_ev": [
    {
      "product": "C=O.CC(Cl)N(C)O",
      "barrier": 2.22,
      "error": 0.02,
      "type": "loss of formaldehyde"
    },
    {
      "product": "C=NC(C)Cl.OCO",
      "barrier": 2.57,
      "error": 0.09
    }
  ]
}